Lowest calculated barriers found (electronic energies, gas phase; reactants and products apart)

From CC(=C=C=C=N)CCO

| product | reaction energy (kcal/mol) | barrier (kcal/mol) | kind |
|---|---|---|---|
| CC1=C(C=C=N)OCC1 | -32.4 ± 0.6 | 41.8 ± 0.6 |  |
| C=C(C)C=C=C=N.C=O | 12.0 ± 0.6 | 48.5 ± 0.6 | loss of formaldehyde |
| CC1C#CC(=N)OCC1 | -7.7 ± 0.7 | 60.3 ± 0.7 |  |
| CC1CCOC1=C=C=N | -21.9 ± 0.6 | 64.7 ± 0.7 |  |
| CC1=C=CC(=N)OCC1 | -18.5 ± 0.6 | 65.8 ± 2.1 |  |
| C=O.CC(C)=C=C=C=N | 19.0 ± 0.6 | 93.0 ± 0.6 | loss of formaldehyde |

* * *

From CC1=NNC1C.FC1(C=S)C=C1

| product | reaction energy (kcal/mol) | barrier (kcal/mol) | kind |
|---|---|---|---|
| CC1=[N+]([C@H]([S-])C2(F)C=C2)N[C@@H]1C | -2.4 ± 0.9 | 13.7 ± 0.8 | addition |
| CC1=C(C)N([C@H]2C[C@]2(F)C=S)N1 | -31.1 ± 0.8 | 31.6 ± 0.8 | addition |
| CC1=NN(C=S)C1C.FC1C=C1 | -11.8 ± 0.8 | 82.4 ± 0.8 |  |

* * *

From C=C(C)/N=C\C.CC(=O)[SiH3]

| product | reaction energy (kcal/mol) | barrier (kcal/mol) | kind |
|---|---|---|---|
| CC1=N[C@H](C)O[C@@](C)([SiH3])C1 | -34.2 ± 0.7 | 21.6 ± 0.7 | [4+2] cycloaddition |
| CC1=N[C@H](C)[C@@](C)([SiH3])OC1 | -26.8 ± 0.7 | 32.1 ± 0.7 | [4+2] cycloaddition |
| C/C=N\C(C)(C)[SiH2]C(C)=O | -23.0 ± 0.7 | 46.7 ± 2.1 | addition |
| C=C([SiH3])OCC(C)/N=C\C | -7.5 ± 0.7 | 46.7 ± 0.7 | addition |
| C/C=N\C(C)=C\C(C)(O)[SiH3] | -12.6 ± 0.7 | 58.1 ± 0.7 | addition |
| C/C=N\C(C)CCC(=O)[SiH3] | -20.1 ± 0.7 | 80.6 ± 0.7 | addition |